Loss of hydrogen fluoride: 4 computed examples (electronic energies, gas phase; closed-shell steps only; ±0.7 kcal/mol)

barrier in kcal/mol
N=CC(Br)(CCF)C(=O)F>>F.O=C1N=CC1(Br)CCF  71.8
C=C(O)C(C)(C)NC(=N)F>>C=C1OC(=N)NC1(C)C.F  42.3
C/C=N\C(F)C(C)(O)O>>C/C=N\[C@@H]1O[C@]1(C)O.F  32.4
CSC(F)CCl>>CS/C=C/Cl.F  56.7